Calculated relative energies of isomers, kcal/mol (electronic energies, gas phase; best shapes found)

| isomer | energy |
|---|---|
| CC1(C=O)NC1=O | 0.0 |
| Cc1cooc1=N | 31.3 ± 0.5 |
| C/C(C#N)=C/OO | 44.1 ± 0.5 |

| isomer | energy |
|---|---|
| NC1(F)C=NC=CC1 | 0.0 |
| N=C/C=C\C=C(\N)F | 11.4 ± 0.6 |
| N[C@@]1(F)C=C[C@@H]2N[C@@H]21 | 15.6 ± 0.6 |
| F[C@]12N[C@H]1C[C@@H]1N[C@@H]12 | 30.7 ± 0.6 |

| isomer | energy |
|---|---|
| CCc1ccoc1 | 0.0 |
| CCC1=CC(=O)C1 | 15.1 ± 0.3 |
| CCC1=CCC1=O | 16.4 ± 0.3 |
| CCC1C=CC1=O | 19.4 ± 0.3 |
| CC[C@@]12C=C[C@@H]1O2 | 62.8 ± 0.3 |
| CCC1=C[C@@H]2O[C@H]12 | 63.5 ± 0.3 |

| isomer | energy |
|---|---|
| CC1OC(C(C)C)=P1 | 0.0 |
| CC(C)=C1OC(C)P1 | 6.0 ± 0.6 |
| C=COC(=P)C(C)C | 11.8 ± 0.6 |
| C/C=[PH+]\C([O-])=C(C)C | 37.2 ± 0.6 |
| CC(C)=C1[OH+]C(C)[P-]1 | 59.0 ± 0.6 |

| isomer | energy |
|---|---|
| C=C/C(CN)=N/CCCCC | 0.0 |
| CCCCC/N=C1/[C@@H](C)[C@@H]1N | 18.5 ± 0.8 |
| C=C/C(=N/CCCCC)[NH2+][CH2-] | 66.0 ± 0.8 |

| isomer | energy |
|---|---|
| N=C1C=NCNC1 | 0.0 |
| C=NCC(=N)C=N | 12.3 ± 0.5 |
| C=NCNC=C=N | 35.8 ± 0.5 |
| C=NCC1(N)C=N1 | 38.4 ± 0.5 |